Isomers, calculated energies in kcal/mol (gas phase, no zero-point energy; best shapes found; from a machine-learned potential, ±0.6 kcal/mol)

O=N/C(=N/O)O/N=C\Cl < O=N/C(=N/O)O/N=C/Cl < O=NC1(N=O)ONC1Cl
0.0, 0.7, 27.3

---

CCBN/C(C=O)=N/C < CC1[BH2-][NH+]=C(C=O)N1C < CC1[BH-]2[NH2+]C2(C=O)N1C < C/C=[N+](/C)[BH2-][NH+]=C=C[O-]
0.0, 9.1, 33.3, 42.2

---

CO/C=C/N=C=S < S=C1COCC=N1 < S=C=NC1COC1 < S=[C-]N=C1C[OH+]C1
0.0, 1.1, 3.7, 83.2

---

C=C(C)C(=C)C(=C)C=S < C=C(C=S)C=C=C(C)C < C=C(C)C1=CC1(C)C=S
0.0, 10.8, 25.5

---

C=NCCC(C)C(=O)F < CN(C)C/C=C\C(=O)F < CN1CCC=C(F)OC1 < [CH2-]/[N+](C)=C\CCC(=O)F
0.0, 11.4, 21.2, 33.6

---

C=C(C/C=N/C)OC=O < C=C1C/C(=N/C)OCO1 < C=N[C@]12C[C@@]1(C)OCO2 < C=C=C/C(=N/C)OCO < [CH2-]/[O+]=C1\CC(=O)N(C)C1
0.0, 1.2, 21.9, 28.2, 34.1

---

COC1(O)SCC(=N)S1 < CONC(=S)CC(O)=S < C=C(NOC)SC(=O)S < C=C(NOC)SC(O)=S
0.0, 32.4, 40.9, 45.8

---

CC(C)C(=C=O)C1C=N1 < CC(C)C#COC1C=N1 < CC(C)C(=C=O)N1C=C1
0.0, 37.3, 43.3

---

CCCCN([SiH3])C(C)=O < C[C@H]1CCN([SiH3])[C@]1(C)O < CC(=O)C(C)CCN[SiH3] < C=C(O)C(C)CCN[SiH3] < C[C-]1CC[NH+]([SiH3])C1(C)O
0.0, 9.4, 11.7, 24.9, 83.5

---

NC(=O)C(O)N=C=O < O=C1N=C(O)C(O)N1 < N=C1OC(=O)NC1O < N=C(O)C(O)N=C=O < N=C1OC(O)=NC1O
0.0, 3.0, 3.4, 15.2, 21.2